Calculated barriers for different R in [R]CC(=O)NCC#CC (gas phase, no zero-point energy; products apart; closed-shell steps only; lowest routes found; ±0.8 kcal/mol)

R = propargyl: C#CCCC(=O)NCC#CC → C#CCC.CC#CCN=C=O

R,barrier relative to R = H / kcal/mol,reaction energy / kcal/mol
H,0.0,16.5
propargyl,0.5,18.7
2-oxopropyl,1.7,20.5
allyl,0.7,19.1
cyanomethyl,1.1,18.4
(R = H: 87.1 kcal/mol)